Calculated barriers for different R in [R]C1=CC(=O)OC1=O with methylborane (addition) (electronic energies, gas phase; relative to separate molecules; closed-shell steps only; lowest routes found; from a machine-learned potential, ±4 kJ/mol)

R = cyclopropyl: BC.O=C1C=C(C2CC2)C(=O)O1 → CBOC1=C(C2CC2)CC(=O)O1

| R | barrier (kJ/mol) | reaction energy (kJ/mol) |
|---|---|---|
| nitro | 176 | -221 |
| ethynyl | 205 | -192 |
| methylthio | 208 | -169 |
| aminomethyl | 214 | -167 |
| hydroxymethyl | 215 | -174 |
| cyclobutyl | 215 | -168 |
| fluoromethyl | 215 | -181 |
| propargyl | 220 | -170 |
| acetoxy | 222 | -163 |
| mercapto | 222 | -166 |
| cyclopropyl | 226 | -164 |
| hydroxy | 241 | -135 |